Lowest calculated barriers found (electronic energies, gas phase; products apart; closed-shell steps only; from a machine-learned potential)

C#CC(=C)Br
- C=C=C=CBr: Ea = 258 ± 2 kJ/mol, reaction energy 30 ± 1 kJ/mol  ([1,3] shift of a group)
- Br.C#CC#C: Ea = 279 ± 9 kJ/mol, reaction energy 120 ± 2 kJ/mol  (loss of hydrogen bromide)
- C=C1C=C1Br: Ea = 312 ± 9 kJ/mol, reaction energy 96 ± 2 kJ/mol
- BrC12C=C1C2: Ea = 447 ± 2 kJ/mol, reaction energy 155 ± 1 kJ/mol